Computed reactions, easiest found (gas phase, no zero-point energy; closed-shell steps only; ±0.7 kcal/mol)

product, reaction energy, barrier (kcal/mol)

CC(C)=C/C(C)=C(/F)C#N
CC(C)=C=C(C)C(F)=C=N	+43.5	72.9  ([1,5] hydrogen shift)
C=C(C=C(C)C)C(F)=C=N	+31.8	94.9  ([1,5] hydrogen shift)